Computed reactions, easiest found (gas phase, electronic energies; relative to separate molecules; products apart, ions in contact; closed-shell steps only; machine-learned potential)

reaction, reaction energy, barrier (kJ/mol)
C=C(OC)C1(OC)CN1>>C=C(OC)C(C=N)OC,-53 ± 3,253 ± 9
C=C(OC)C1(OC)CN1>>C=O.CO/C(C)=C1/CN1,101 ± 3,257 ± 3
C=C(OC)C1(OC)CN1>>C=C(OC)/C(=N/C)OC,-60 ± 3,275 ± 3
C=C(OC)C1(OC)CN1>>C=COC.COC1=NC1,118 ± 3,443 ± 3
CS[C@H]1C[C@]1(C)C=O>>CS/C=C/C(C)=C\O,-3 ± 2,213 ± 2
CS[C@H]1C[C@]1(C)C=O>>C=C(SC)/C(C)=C\O,-11 ± 2,260 ± 9
CS[C@H]1C[C@]1(C)C=O>>CS[C@H]1C[C@H]1C.[C-]#[O+],16 ± 2,367 ± 2
O=C=C=NCN1CC1>>C=NCCC(=O)C#N,-255 ± 2,144 ± 3
O=C=C=NCN1CC1>>C1=NC1.C=NC=C=O,25 ± 2,160 ± 2
O=C=C=NCN1CC1>>C=[N+]1C[N-]C(=C=O)C1,5 ± 9,165 ± 2
O=C=C=NCN1CC1>>[O-]C#CNC=[N+]1CC1,8 ± 2,224 ± 2
O=C=C=NCN1CC1>>CC/N=C\N=C=C=O,-84 ± 2,288 ± 9
C=C(N)[C@]1(C)C[C@H]1N>>C/C(N)=C(C)\C=C\N,-53 ± 2,224 ± 2
C=C(N)[C@]1(C)C[C@H]1N>>C=C(N)C(C)(C)C=N,-47 ± 2,265 ± 9
C=C(N)[C@]1(C)C[C@H]1N>>CC(=N)[C@]1(C)C[C@H]1N,-17 ± 2,283 ± 2
C=C(N)[C@]1(C)C[C@H]1N>>C=C(N)[C@]1(C)[CH-][C@H]1[NH3+],293 ± 2,304 ± 2
CC(=O)NC(Cl)(Br)NN>>CC(=O)N/C(Cl)=[NH+]/N.[Br-],-20 ± 3,42 ± 3
CC(=O)NC(Cl)(Br)NN>>CC(=O)N/C(Br)=[NH+]\N.[Cl-],4 ± 3,47 ± 3
CC(=O)NC(Cl)(Br)NN>>CC(=O)N/C(Br)=[NH+]/N.[Cl-],-9 ± 3,64 ± 3
CC(=O)NC(Cl)(Br)NN>>C/C(O)=N\C(Cl)(Br)NN,20 ± 3,162 ± 3
C[C@H]1C[C@H]2CO[C@H]2C1>>C=CCC(C)CC=O,-7 ± 1,258 ± 1
C[C@H]1C[C@H]2CO[C@H]2C1>>C[C@@H]1C=C[C@H](CO)C1,-36 ± 1,264 ± 1
C[C@H]1C[C@H]2CO[C@H]2C1>>C=O.CC1CC=CC1,49 ± 1,269 ± 1
C[C@H]1C[C@H]2CO[C@H]2C1>>CC1C=COCCC1,-10 ± 1,414 ± 1
C[C@H]1C[C@H]2CO[C@H]2C1>>C=C1C[C@H](C)C[C@@H]1O,-40 ± 1,435 ± 1
C=C(Cl)SCS.CNC1CN1>>CN(C[C@H](Cl)SCS)[C@@H]1CN1,-84 ± 3,357 ± 3
CN(CC[SiH2]N)C(Cl)CO>>CN(/C=C/O)CC[SiH2]N.Cl,94 ± 3,130 ± 3
CN(CC[SiH2]N)C(Cl)CO>>C=O.CN(CCl)CC[SiH2]N,103 ± 3,417 ± 3